Loss of formaldehyde: 13 computed examples (gas phase, no zero-point energy; products apart, ions in contact; closed-shell steps only; from a machine-learned potential)

barrier, reaction energy in kcal/mol
C=C/C(C)=C(\CO)N=C>>C=CC(C)=C=NC.C=O  59 ± 1  24 ± 1
OCC(F)=C=C=NO>>C=O.O/N=C/C#CF  52 ± 1  24 ± 1
OC[N+]1=C(N=S)S[BH2-]C1>>C=O.S=NC1=[NH+]C[BH2-]S1  64 ± 2  19 ± 2
CCC(C)(CO)NS>>C=O.CCC(C)NS  95 ± 1  21 ± 1
N=C1COC1(Br)CO>>C=O.NC1=C(Br)OC1  55 ± 1  38 ± 1
CCCC#[N+]CO>>C=O.CCCC#[NH+]  20 ± 1  3 ± 1
NCN1COCCC1CO>>C=O.NCN1CCCOC1  101 ± 1  24 ± 1
C=CN(OCO)C(O)CC>>C=CN(O)C(O)CC.C=O  60 ± 1  21 ± 1
CC[C@@](C)(SS)[C@@H](Cl)CO>>C=O.CCC(C)(CCl)SS  96 ± 1  19 ± 1
CC(C)(O)C1(C)CO1>>C=CC(C)(C)O.C=O  89 ± 1  16 ± 1
CO/C(C)=C(\CCO)OC>>C=O.CO/C(C)=C(\C)OC  93 ± 1  20 ± 1
COC(C=O)(OC)ON>>C=O.CO/C(=C/O)ON  63 ± 1  28 ± 1
COCO/C(C)=[NH+]\C1CC1>>C=O.CO/C(C)=[NH+]\C1CC1  72 ± 1  16 ± 1